Easiest reactions found, calculated (gas phase, electronic energies; relative to separate molecules; products apart, ions in contact; closed-shell steps only; machine-learned potential)

O=C(O)N(O)CO
- C=O.ON=C(O)O: barrier 35.5 ± 0.5 kcal/mol   ΔE 30.9 ± 0.5 kcal/mol  (loss of formaldehyde)
- O=C(O)[NH+]([O-])CO: barrier 56.4 ± 0.5 kcal/mol   ΔE 29.8 ± 0.5 kcal/mol  ([1,2] hydrogen shift)
- OCN1OC1(O)O: barrier 59.1 ± 0.5 kcal/mol   ΔE 28.1 ± 0.5 kcal/mol
- ON1COC1(O)O: barrier 62.5 ± 0.5 kcal/mol   ΔE 28.9 ± 0.5 kcal/mol
- C=NO.O=C(O)O: barrier 62.9 ± 0.5 kcal/mol   ΔE 6.3 ± 0.5 kcal/mol
- O.O=C(O)/N=C\O: barrier 73.9 ± 0.5 kcal/mol   ΔE -34.3 ± 0.5 kcal/mol  (loss of water)

* * *

CCN(C)SC(=O)N(N)CC
- C/C=N\C.CCN(N)C(O)=S: barrier 59.5 ± 0.8 kcal/mol   ΔE 11.5 ± 0.8 kcal/mol
- CCN(C)SC1(O)NN1CC: barrier 76.0 ± 0.8 kcal/mol   ΔE 37.8 ± 0.8 kcal/mol
- CCN(C)[S+]=C=O.CC[N-]N: barrier 76.8 ± 2.1 kcal/mol   ΔE 70.9 ± 2.1 kcal/mol  (dissociation)

* * *

O=CO[C@H]1OC(=O)[C@H]1O
- O=C=O.O=CO/C=C\O: barrier 37.6 ± 0.4 kcal/mol   ΔE -15.4 ± 0.4 kcal/mol  (retro-[2+2] cycloaddition)
- O=C1O[C@@H]2O[C@@H](O)O[C@H]12: barrier 48.1 ± 0.5 kcal/mol   ΔE 1.3 ± 0.4 kcal/mol
- O=C=CO.O=COC=O: barrier 55.3 ± 0.4 kcal/mol   ΔE 35.9 ± 0.4 kcal/mol  (retro-[2+2] cycloaddition)

* * *

CCC[SiH2]CN=C=O
- CCC[SiH]1CN1C=O: barrier 54.4 ± 0.6 kcal/mol   ΔE 10.5 ± 0.6 kcal/mol
- CCC[SiH2]N1CC1=O: barrier 57.5 ± 0.6 kcal/mol   ΔE 16.2 ± 0.6 kcal/mol
- CCC[SiH](C)N=C=O: barrier 66.1 ± 0.6 kcal/mol   ΔE -44.9 ± 0.6 kcal/mol
- CCCC[SiH2]N=C=O: barrier 71.6 ± 0.6 kcal/mol   ΔE -32.5 ± 0.6 kcal/mol
- CCC[SiH2]C1NC1=O: barrier 75.0 ± 0.6 kcal/mol   ΔE 32.9 ± 0.6 kcal/mol
- C=[SiH]CCC.N#CO: barrier 75.2 ± 0.6 kcal/mol   ΔE 57.6 ± 0.6 kcal/mol
- CCC1[SiH2]CN=C1O: barrier 80.8 ± 0.6 kcal/mol   ΔE 1.3 ± 0.6 kcal/mol
- CCC[SiH2]COC#N: barrier 86.2 ± 0.6 kcal/mol   ΔE 27.5 ± 0.6 kcal/mol  ([1,3] shift of a group)

* * *

CN[C@H](F)[C@H]1N[C@H]1C
- C/N=C/[C@H]1N[C@H]1C.F: barrier 35.7 ± 0.6 kcal/mol   ΔE 10.8 ± 0.6 kcal/mol  (loss of hydrogen fluoride)
- C/N=C\[C@H]1N[C@H]1C.F: barrier 39.1 ± 0.6 kcal/mol   ΔE 15.2 ± 0.6 kcal/mol  (loss of hydrogen fluoride)
- C/C=N/CC(F)NC: barrier 70.1 ± 0.6 kcal/mol   ΔE -12.4 ± 0.6 kcal/mol

* * *

C[C@H]1O[C@@H]1N=N.NCC(N)C=O
- C[C@H]1O[C@@H]1/N=N/[C@@H](O)[C@H](N)CN: barrier 29.8 ± 0.8 kcal/mol   ΔE -19.3 ± 0.8 kcal/mol  (addition)

* * *

CNN(C)C(C)(C)C(C)(C)S
- CNSC(C)(C)C(C)(C)NC: barrier 65.8 ± 2.1 kcal/mol   ΔE -16.1 ± 0.8 kcal/mol
- CC(C)=S.CNN(C)C(C)C: barrier 66.7 ± 0.8 kcal/mol   ΔE 13.2 ± 0.8 kcal/mol

* * *

C=CC1OCC=C1CC
- CC[C@]12C=CO[C@H]1[C@H]2C: barrier 48.0 ± 0.4 kcal/mol   ΔE 4.1 ± 0.4 kcal/mol
- C=C.CCc1ccoc1: barrier 59.8 ± 0.4 kcal/mol   ΔE 6.6 ± 0.4 kcal/mol  (loss of ethylene)
- CC[C@]12[C@@H]3CO[C@H]1[C@H]2C3: barrier 63.8 ± 0.4 kcal/mol   ΔE 14.4 ± 0.4 kcal/mol
- C[C@H]1CC[C@H]2OCC=C12: barrier 67.7 ± 2.0 kcal/mol   ΔE -11.2 ± 0.4 kcal/mol
- C=C=C/C(=C\CO)CC: barrier 76.4 ± 0.4 kcal/mol   ΔE 20.1 ± 0.4 kcal/mol

* * *

ClC[SiH2]c1cn[nH]n1
- ClC[SiH2]c1c[nH]nn1: barrier 54.0 ± 0.6 kcal/mol   ΔE 3.0 ± 0.6 kcal/mol  ([1,5] hydrogen shift)
- C[SiH](Cl)c1cn[nH]n1: barrier 57.0 ± 0.6 kcal/mol   ΔE -44.2 ± 0.6 kcal/mol
- C=[SiH]c1cn[nH]n1.Cl: barrier 79.0 ± 2.1 kcal/mol   ΔE 35.1 ± 0.6 kcal/mol  (loss of hydrogen chloride)

* * *

CO[C@]1(Cl)CO[C@@H](C)N1O
- COC1(Cl)COC(C)=N1.O: barrier 55.3 ± 0.7 kcal/mol   ΔE -41.6 ± 0.7 kcal/mol  (loss of water)
- CC(OCC(=O)Cl)N(C)O: barrier 59.8 ± 0.7 kcal/mol   ΔE -10.3 ± 0.7 kcal/mol
- C=CN(O)C(Cl)(CO)OC: barrier 67.2 ± 0.7 kcal/mol   ΔE 12.3 ± 0.7 kcal/mol

* * *

C1CN2CON2N1
- C1CNN=N1.C=O: barrier 4.4 ± 0.5 kcal/mol   ΔE -36.8 ± 0.5 kcal/mol  (retro-[2+2] cycloaddition)
- C=NCCNN=O: barrier 31.6 ± 0.6 kcal/mol   ΔE -31.4 ± 0.5 kcal/mol

* * *

CN(N)C(=O)O.NCC(F)ON
- CNN.NOC(F)CNC(=O)O: barrier 43.8 ± 0.8 kcal/mol   ΔE 0.1 ± 0.8 kcal/mol